Calculated reaction path (electronic energies, gas phase; ±0.6 kcal/mol)

O=C=C1OCCC=C1F → C=CC(F)=C=C=O.C=O (retro-[4+2] cycloaddition)

14
reactant, positions in Å
O 1.68 -1.90 2.81
C 1.12 -1.36 1.95
C 0.41 -0.82 0.96
O -0.63 0.03 1.27
C -0.63 1.17 0.39
C -0.82 0.75 -1.05
C 0.14 -0.35 -1.41
C 0.72 -1.04 -0.44
F 1.64 -1.99 -0.66
H 0.32 1.70 0.51
H -1.44 1.80 0.74
H -1.85 0.42 -1.21
H -0.66 1.61 -1.70
H 0.37 -0.58 -2.44

14
transition state, 57.7 kcal/mol above the reactant
O -0.03 -2.46 2.82
C 0.19 -1.91 1.82
C 0.31 -1.23 0.72
O 0.17 0.70 1.42
C -0.20 1.50 0.50
C -0.82 0.50 -1.03
C 0.32 -0.21 -1.41
C 0.84 -1.14 -0.52
F 2.01 -1.73 -0.84
H 0.57 2.11 0.01
H -1.17 1.99 0.62
H -1.55 -0.03 -0.43
H -1.21 1.24 -1.71
H 0.93 0.11 -2.25

14
product, +29.0 kcal/mol relative to the reactant
O 0.28 -2.64 2.32
C 0.23 -2.03 1.34
C -0.03 -1.28 0.29
O 0.46 0.91 2.89
C -0.01 1.38 1.88
C -0.97 0.52 -1.86
C 0.25 -0.02 -1.84
C 0.68 -0.93 -0.78
F 1.92 -1.38 -1.00
H 0.62 1.69 1.03
H -1.10 1.53 1.76
H -1.69 0.27 -1.09
H -1.26 1.21 -2.64
H 0.99 0.21 -2.59

Bond lengths, start to saddle to product (Å; atoms in order): C3–O4 1.38, 2.06, 3.43; C5–C6 1.52, 1.93, 3.95